Calculated relative energies of isomers, kJ/mol (gas phase, electronic energies; best shapes found)

isomer,energy
Cc1c[n+]([S-])ccn1,0
C#C/N=C(C)\C=N\S,211 ± 2
CC1=CN(S)C=C=N1,248 ± 2

isomer,energy
C/C=C/C(C)=N/C(=N/C)SC,0
C=C/C=C(C)\N=C(\NC)SC,2 ± 3
C/N=C(\SC)N1C(C)=CC1C,67 ± 3

isomer,energy
CCC#CSC(C)=O,0
CCC#COC(C)=S,99 ± 2
C=C(S)OC#CCC,155 ± 2

isomer,energy
CN1N[C@@H](N)[C@H](CCl)N(N)S1,0
C[NH+]([S-])NC(N)C(CCl)N=N,73 ± 3
C/N=[NH+]\[C@@H](N)[C@H](CCl)N(N)[S-],139 ± 9